Calculated reactions, lowest barriers found (gas phase, no zero-point energy; reactants and products apart; closed-shell steps only)

{
  "reactant": "CCPO.O=NNCCO",
  "reactions_kcal_mol": [
    {
      "product": "CCP(O)NCCO.N=O",
      "barrier": 52.5,
      "reaction_energy": -4.6,
      "error": 2.1
    },
    {
      "product": "CC(N=O)PO.NCCO",
      "barrier": 65.1,
      "reaction_energy": 5.2,
      "error": 0.7
    },
    {
      "product": "CC.O=NN(CCO)PO",
      "barrier": 67.9,
      "reaction_energy": -7.3,
      "error": 0.7
    }
  ]
}

---

{
  "reactant": "CCC1(N)COCN1",
  "reactions_kcal_mol": [
    {
      "product": "CCC1=NCOC1.N",
      "barrier": 54.3,
      "reaction_energy": 7.1,
      "error": 0.6,
      "type": "loss of ammonia"
    },
    {
      "product": "CCC(=N)COCN",
      "barrier": 57.6,
      "reaction_energy": 8.4,
      "error": 0.6
    },
    {
      "product": "C=NC(N)(CC)CO",
      "barrier": 59.6,
      "reaction_energy": 7.2,
      "error": 0.6
    },
    {
      "product": "C[CH-]C1([NH3+])COCN1",
      "barrier": 75.4,
      "reaction_energy": 73.8,
      "error": 0.6,
      "type": "[1,3] hydrogen shift"
    },
    {
      "product": "C[CH-]C1(N)COC[NH2+]1",
      "barrier": 76.8,
      "reaction_energy": 74.2,
      "error": 0.6,
      "type": "[1,3] hydrogen shift"
    },
    {
      "product": "CC/C(N)=N/COC",
      "barrier": 78.6,
      "reaction_energy": 3.1,
      "error": 0.6
    }
  ]
}